Calculated barriers (gas phase, no zero-point energy; relative to separate molecules)

reaction, barrier (kcal/mol)
C[C@@H](O)[C@@H](C)[Si@@](C)(N)S >> C.C[C@@H](O)[C@@H](C)[Si](N)=S  51 ± 1
C[C@@H](O)[C@@H](C)[Si@@](C)(N)S >> CCC(C)O.C[Si](N)=S  52 ± 1
C[C@@H](O)[C@@H](C)[Si@@](C)(N)S >> C/C=C(\C)[Si](C)(N)S.O  65 ± 1
C[C@@H](O)[C@@H](C)[Si@@](C)(N)S >> C=[Si](N)S.CCC(C)O  97 ± 1
C#CO.CCO >> C=C(O)OCC  40 ± 1
C#CO.CCO >> CCO/C=C/O  46 ± 1
C#CO.CCO >> O[C]CCCO  54 ± 2
C#CO.CCO >> C=C(O)C(C)O  56 ± 2
C#CO.CCO >> CCOC[C]O  60 ± 1
C#CO.CCO >> C=C(O)CCO  70 ± 1
C=N[C@]1(C)C(=O)C[C@H]1CSN >> C=CCSN.C=NC(C)=C=O  50 ± 1
C=N[C@]1(C)C(=O)C[C@H]1CSN >> C=N/C(C)=C(/O)C/C=C\SN  54 ± 1
C=N[C@]1(C)C(=O)C[C@H]1CSN >> C=C=O.C=N/C(C)=C/CSN  57 ± 1
C=N[C@]1(C)C(=O)C[C@H]1CSN >> C=NC(=C)C(=O)CCCSN  60 ± 2
C=N[C@]1(C)C(=O)C[C@H]1CSN >> C/N=C(/C)C(=O)/C=C\CSN  60 ± 2
C=N[C@]1(C)C(=O)C[C@H]1CSN >> CC1=NCOC1/C=C/CSN  91 ± 1